Loss of acetone, calculated barrier and reaction energy (electronic energies, gas phase; products apart; closed-shell steps only; machine-learned potential)

barrier, reaction energy in kcal/mol
- C=C(C)OC(S)CO → CC(C)=O.O/C=C/S: 49.0 ± 0.6, +1.9 ± 0.6
- CC/C=C(\C)OC(C)(C)O → CC(C)=O.CCCC(C)=O: 27.6 ± 0.4, -5.4 ± 0.4
- CN(C)C(C)(C)O[SiH](O)F → CC(C)=O.CN(C)[SiH](O)F: 31.3 ± 0.7, +21.5 ± 0.7
- CC(C)OC/C(Cl)=C/Cl → C=C(Cl)CCl.CC(C)=O: 49.2 ± 0.7, -1.1 ± 0.6
- C=C(C)OC(S)CO → CC(C)=O.OCC=S: 27.6 ± 0.6, +2.4 ± 0.6
- CC(C)(O)C1(C)CO1 → CC(C)=O.CC1CO1: 91.3 ± 0.3, +15.6 ± 0.3